Calculated reactions (gas phase, no zero-point energy; relative to separate molecules; closed-shell steps only; from a machine-learned potential)

Reactant: CC(C=O)CBr.CS/N=C\N
Product: CS/N=C\N[C@H](O)[C@H](C)CBr
Barrier: 36.9 ± 0.8 kcal/mol

Reactant: CC(C=O)CBr.CS/N=C\N
Product: CSN(C=N)[C@H](O)[C@H](C)CBr
Barrier: 39.2 ± 0.8 kcal/mol

Reactant: CC(C=O)CBr.CS/N=C\N
Product: CCCBr.CS/N=C\NC=O
Barrier: 79.7 ± 0.8 kcal/mol

Reactant: CC(=O)C[Si](C)(C)Cl.O=COO
Product: C/C(=C\[Si](C)(C)Cl)OC(O)OO
Barrier: 39.5 ± 0.8 kcal/mol

Reactant: CC(=O)C[Si](C)(C)Cl.O=COO
Product: C=C(C)OOC=O.C[Si](C)(O)Cl
Barrier: 53.8 ± 0.9 kcal/mol

Reactant: C=CC(C)(N)C(=C)N
Product: C[C@H]1CC(=N)[C@]1(C)N
Barrier: 57.4 ± 0.6 kcal/mol

Reactant: C=CC(C)(N)C(=C)N
Product: C[C@H]1CC(=N)[C@@]1(C)N
Barrier: 61.4 ± 0.6 kcal/mol

Reactant: C=CC(C)(N)C(=C)N
Product: CC1(N)CCCC1=N
Barrier: 67.7 ± 2.1 kcal/mol

Reactant: C=CC(C)(N)C(=C)N
Product: C=CC(=C)C(=C)N.N
Barrier: 72.9 ± 0.6 kcal/mol

Reactant: C=CC(C)(N)C(=C)N
Product: C=C1[C@@](C)(N)[C@@]1(C)N
Barrier: 78.0 ± 0.6 kcal/mol

Reactant: C=CC(C)(N)C(=C)N
Product: C=C.C=C(N)C(C)=N
Barrier: 100.9 ± 0.6 kcal/mol

Reactant: CC[Si](C)(C)Cl.P
Product: C.CC[Si](C)(P)Cl
Barrier: 75.9 ± 0.5 kcal/mol

Reactant: C=NSC=O.Cc1[nH][nH]ooc1O
Product: C=NS.Cc1c(O)oo[nH]n1C=O
Barrier: 18.8 ± 0.9 kcal/mol

Reactant: C=NSC=O.Cc1[nH][nH]ooc1O
Product: C=C1NNOOC1(O)N(C)SC=O
Barrier: 34.6 ± 0.9 kcal/mol

Reactant: NC(F)=C=CC1C=N1
Product: N#CCC=C=C(N)F
Barrier: 37.0 ± 2.1 kcal/mol

Reactant: NC(F)=C=CC1C=N1
Product: N=C=CC=C=C(N)F
Barrier: 43.2 ± 0.6 kcal/mol

Reactant: NC(F)=C=CC1C=N1
Product: F.N=C=C=CC1C=N1
Barrier: 47.6 ± 0.6 kcal/mol

Reactant: NC(F)=C=CC1C=N1
Product: C#CC(N)(F)N1C=C1
Barrier: 48.5 ± 0.6 kcal/mol

Reactant: NC(F)=C=CC1C=N1
Product: N=C(F)C1=C[C@H]2N[C@@H]12
Barrier: 51.3 ± 0.6 kcal/mol

Reactant: C=CCC(C)C(=O)S
Product: C=CCC(C)C(O)=S
Barrier: 31.4 ± 0.6 kcal/mol

Reactant: C=CCC(C)C(=O)S
Product: C[C@H]1C[C@@H](C)C(=O)S1
Barrier: 48.0 ± 0.7 kcal/mol

Reactant: C=CCC(C)C(=O)S
Product: C[C@H]1C[C@H](C)C(=O)S1
Barrier: 53.2 ± 0.6 kcal/mol

Reactant: C=CCC(C)C(=O)S
Product: C[C@H]1C[C@@H](S)CC1=O
Barrier: 54.3 ± 0.6 kcal/mol

Reactant: C=CCC(C)C(=O)S
Product: CC1CCCOC1=S
Barrier: 54.4 ± 0.6 kcal/mol

Reactant: C=CCC(C)C(=O)S
Product: C[C@H]1C=CC[C@]1(O)S
Barrier: 68.8 ± 0.6 kcal/mol

Reactant: C=CCC(C)C(=O)S
Product: C=CCCC.O=C=S
Barrier: 70.9 ± 0.6 kcal/mol

Reactant: C=CCC(C)C(=O)S
Product: C=C/C=C/C.O=CS
Barrier: 80.0 ± 0.6 kcal/mol

Reactant: Br.C#CC[Si](C)(C)Cl
Product: Br.C=C=C[Si](C)(C)Cl
Barrier: 24.4 ± 0.6 kcal/mol

Reactant: Br.C#CC[Si](C)(C)Cl
Product: C=C(Br)C[Si](C)(C)Cl
Barrier: 31.7 ± 0.6 kcal/mol

Reactant: Br.C#CC[Si](C)(C)Cl
Product: C=C(CBr)[Si](C)(C)Cl
Barrier: 35.6 ± 0.6 kcal/mol

Reactant: Br.C#CC[Si](C)(C)Cl
Product: C[Si](C)(Cl)C/C=C/Br
Barrier: 42.9 ± 0.6 kcal/mol